Addition: 6 computed examples (gas phase, no zero-point energy; relative to separate molecules; closed-shell steps only; from a machine-learned potential, ±0.7 kcal/mol)

reaction energy, barrier in kcal/mol
CBC.CC(=O)C=C=O | CB(C)C(C=O)C(C)=O | -29 | 7
C=CC/C=C/N(C)C.c1ccoc1 | CN(C)/C=C/C=C/CC1C=COC1 | -12 | 42
C/C(Br)=C/O.CC(S)OC=N | C[C@H](Br)[C@@H](O)S[C@@H](C)OC=N | -22 | 46
C=COC.O=C=CCCl | COC(C)C(=O)/C=C/Cl | -26 | 46
COC=C=O.O=CO | COC#COC(O)O | 29 | 46
CC(=O)NCP.CCCPC | CC[C@@H](PC)[C@](C)(O)NCP | 5 | 77